Calculated reaction energies (gas phase, electronic energies; products apart; closed-shell steps only)

product, reaction energy (kcal/mol)

Reactions of CC(=O)CCBc1ccncc1
C.O=C=CCBc1ccncc1	+29.2 ± 0.8  (loss of methane)
Reactions of CBCF
CCBF	-45.5 ± 0.3
B=CF.C	+58.2 ± 0.3  (loss of methane)
B=C.CF	+48.6 ± 0.3  (loss of fluoromethane)
CB(C)F	-60.5 ± 0.3
Reactions of COCBCOc1ccccc1
COCB1COC2=CCC=CC12	+8.4 ± 0.9
C=O.COCBc1ccccc1	+7.3 ± 0.8  (loss of formaldehyde)